Lowest calculated barriers found (gas phase, no zero-point energy; reactants and products apart; from a machine-learned potential)

{
 "reactant": "OCc1ccco1.c1c[nH]cn1",
 "reactions_kj_mol": [
  {
   "product": "OC[C@@]12C=C[C@@H](O1)[C@H]1N=CN[C@H]12",
   "barrier": 137,
   "reaction_energy": 12,
   "error": 4,
   "type": "[4+2] cycloaddition"
  },
  {
   "product": "O/C=C1\\OC=C[C@@H]1[C@H]1CN=CN1",
   "barrier": 217,
   "reaction_energy": 41,
   "error": 4,
   "type": "addition"
  },
  {
   "product": "OCC1=CC[C@@H]([C@H]2C=NC=N2)O1",
   "barrier": 218,
   "reaction_energy": 30,
   "error": 4,
   "type": "addition"
  },
  {
   "product": "C1=NC(OCc2ccco2)CN1",
   "barrier": 243,
   "reaction_energy": 5,
   "error": 4,
   "type": "addition"
  },
  {
   "product": "OCc1occc1C1N=CCN1",
   "barrier": 255,
   "reaction_energy": 5,
   "error": 4,
   "type": "addition"
  },
  {
   "product": "OC[C@@H]1OC=C[C@H]1[C@H]1N=C=CN1",
   "barrier": 414,
   "reaction_energy": 289,
   "error": 9,
   "type": "addition"
  }
 ]
}


{
 "reactant": "C#[N+][O-].OCBr",
 "reactions_kj_mol": [
  {
   "product": "C=O.O/N=C\\Br",
   "barrier": 64,
   "reaction_energy": -46,
   "error": 2
  },
  {
   "product": "O/N=C\\OCBr",
   "barrier": 125,
   "reaction_energy": -101,
   "error": 2,
   "type": "addition"
  },
  {
   "product": "Br.C#[N+][O-].C=O",
   "barrier": 171,
   "reaction_energy": 68,
   "error": 2,
   "type": "loss of hydrogen bromide"
  },
  {
   "product": "OCO/N=C\\Br",
   "barrier": 174,
   "reaction_energy": -120,
   "error": 2
  }
 ]
}


{
 "reactant": "CCOC(=S)C[SiH3]",
 "reactions_kj_mol": [
  {
   "product": "C=C=S.CCO[SiH3]",
   "barrier": 180,
   "reaction_energy": 64,
   "error": 2
  },
  {
   "product": "C=C.O=C(S)C[SiH3]",
   "barrier": 198,
   "reaction_energy": 73,
   "error": 2,
   "type": "loss of ethylene"
  },
  {
   "product": "CCSC(=O)C[SiH3]",
   "barrier": 208,
   "reaction_energy": -49,
   "error": 2,
   "type": "[1,3] shift of a group"
  },
  {
   "product": "CCO/C(S)=C/[SiH3]",
   "barrier": 238,
   "reaction_energy": 63,
   "error": 2,
   "type": "[1,3] hydrogen shift"
  },
  {
   "product": "CCOC1C[SiH2]S1",
   "barrier": 273,
   "reaction_energy": -37,
   "error": 2
  }
 ]
}